Computed reactions, easiest found (electronic energies, gas phase; reactants and products apart)

**CS(=O)CS.S**

| product | barrier (kcal/mol) | reaction energy (kcal/mol) |
|---|---|---|
| CS(=S)CS.O | 52.1 ± 0.5 | -13.1 ± 0.4 |

**C#CCS.S**

| product | barrier (kcal/mol) | reaction energy (kcal/mol) |
|---|---|---|
| C=C(S)CS | 49.5 ± 0.3 | -37.0 ± 0.4 |
| SC[C-]1C[SH+]1 | 53.7 ± 2.0 | 24.0 ± 0.4 |
| S/C=C/CS | 55.8 ± 0.4 | -35.3 ± 0.3 |

**BO.CC(C)CS**

| product | barrier (kcal/mol) | reaction energy (kcal/mol) |
|---|---|---|
| CC(C)CS[BH2-][OH2+] | 19.6 ± 0.5 | 4.8 ± 0.5 |
| CC(C)CSBO.[H][H] | 26.1 ± 0.5 | -14.6 ± 0.5 |
| CC(CS)CBO.[H][H] | 45.0 ± 0.5 | 3.7 ± 0.5 |
| CC(C)C.OBS | 62.8 ± 0.5 | -29.5 ± 0.5 |